Easiest reactions found, calculated (gas phase, electronic energies; reactants and products apart; closed-shell steps only; from a machine-learned potential)

{"reactant": "C#CCc1cc(C(N)=O)n[nH]1", "reactions_kcal_mol": [{"product": "C#CCC1C=C(C(N)=O)N=N1", "reaction_energy": 29.3, "barrier": 64.8, "error": 0.8, "type": "[1,5] hydrogen shift"}, {"product": "C=C1CC12C=C(C(N)=O)N=N2", "reaction_energy": 29.4, "barrier": 78.2, "error": 0.8}]}

---

{"reactant": "Brc1ccn[nH]1", "reactions_kcal_mol": [{"product": "Brc1cc[nH]n1", "reaction_energy": -1.0, "barrier": 49.7, "error": 0.4, "type": "[1,5] hydrogen shift"}, {"product": "BrC1C=CN=N1", "reaction_energy": 27.6, "barrier": 57.0, "error": 0.5, "type": "[1,5] hydrogen shift"}, {"product": "N=C=CC(=N)Br", "reaction_energy": 18.5, "barrier": 84.9, "error": 0.4}]}

---

{"reactant": "c1ccc(Oc2ccn[nH]2)cc1", "reactions_kcal_mol": [{"product": "c1ccc([OH+]c2ccn[n-]2)cc1", "reaction_energy": 65.8, "barrier": 73.5, "error": 0.9, "type": "[1,3] hydrogen shift"}, {"product": "N=C=CC(=N)Oc1ccccc1", "reaction_energy": 14.2, "barrier": 82.7, "error": 2.2}]}

---

{"reactant": "CC#Cc1cc(C(C)=O)[nH]n1", "reactions_kcal_mol": [{"product": "CC#Cc1cc(C(C)=O)n[nH]1", "reaction_energy": -0.3, "barrier": 52.7, "error": 0.8, "type": "[1,5] hydrogen shift"}, {"product": "CC(=O)c1cc(C2=CC2)n[nH]1", "reaction_energy": 21.1, "barrier": 81.6, "error": 0.8}, {"product": "C=C=O.CC#Cc1cc[nH]n1", "reaction_energy": 33.3, "barrier": 89.2, "error": 0.8, "type": "loss of ketene"}]}

---

{"reactant": "CC/C=N/CN.N=NCCO", "reactions_kcal_mol": [{"product": "CCC(NCN)N/N=C/CO", "reaction_energy": -19.8, "barrier": 28.0, "error": 0.8, "type": "addition"}, {"product": "CCC(/N=C\\N)NNCCO", "reaction_energy": -24.8, "barrier": 29.0, "error": 0.8, "type": "addition"}]}

---

{"reactant": "CC(C)(C)c1ccn[nH]1", "reactions_kcal_mol": [{"product": "CC(C)(C)c1cc[nH]n1", "reaction_energy": -0.2, "barrier": 49.5, "error": 0.7, "type": "[1,5] hydrogen shift"}, {"product": "CC(C)(C)C1C=CN=N1", "reaction_energy": 27.6, "barrier": 54.0, "error": 0.7, "type": "[1,5] hydrogen shift"}, {"product": "CC(C)(C)c1c[c-][nH+][nH]1", "reaction_energy": 49.5, "barrier": 81.0, "error": 0.6, "type": "[1,2] hydrogen shift"}, {"product": "CC(C)(C)C(=N)C=C=N", "reaction_energy": 26.4, "barrier": 91.3, "error": 0.6}, {"product": "CC1(C)CC12C=CNN2", "reaction_energy": 48.0, "barrier": 97.6, "error": 0.7}]}

---

{"reactant": "ClC1OCON1Cl", "reactions_kcal_mol": [{"product": "C1=NOCO1.ClCl", "reaction_energy": 8.0, "barrier": 42.0, "error": 2.1}, {"product": "Cl.ClC1=NOCO1", "reaction_energy": -14.7, "barrier": 45.7, "error": 2.1, "type": "loss of hydrogen chloride"}]}

---

{"reactant": "CC(=O)Nc1cc(C)n[nH]1", "reactions_kcal_mol": [{"product": "C/C(O)=N\\c1cc(C)n[nH]1", "reaction_energy": 10.8, "barrier": 47.2, "error": 0.7, "type": "[1,3] hydrogen shift"}, {"product": "CC1=N[NH2+]C(/N=C(/C)[O-])=C1", "reaction_energy": 36.2, "barrier": 73.8, "error": 0.7, "type": "[1,3] hydrogen shift"}, {"product": "CC(=O)/N=C1/CC(C)=NN1", "reaction_energy": 13.9, "barrier": 76.7, "error": 0.7, "type": "[1,3] hydrogen shift"}, {"product": "C.Cc1cc(N=C=O)[nH]n1", "reaction_energy": 18.2, "barrier": 86.6, "error": 0.7, "type": "loss of methane"}]}

---

{"reactant": "CC(C)(C)c1cc(-c2cccs2)n[nH]1", "reactions_kcal_mol": [{"product": "CC(C)(C)c1cc(-c2cccs2)[nH]n1", "reaction_energy": 1.1, "barrier": 50.2, "error": 1.0, "type": "[1,5] hydrogen shift"}, {"product": "CC(C)(C)C1C=C(c2cccs2)N=N1", "reaction_energy": 26.5, "barrier": 54.2, "error": 1.0, "type": "[1,5] hydrogen shift"}]}

---

{"reactant": "NC1CCN(C(=O)F)O1", "reactions_kcal_mol": [{"product": "N=CCCN(O)C(=O)F", "reaction_energy": 10.3, "barrier": 55.5, "error": 0.6}, {"product": "N/C=C/CN(O)C(=O)F", "reaction_energy": 12.0, "barrier": 61.0, "error": 0.7}, {"product": "NC(=O)CC/N=C(\\O)F", "reaction_energy": -41.8, "barrier": 66.5, "error": 2.1}, {"product": "N.O=C(F)N1CC=CO1", "reaction_energy": 22.9, "barrier": 73.2, "error": 0.6, "type": "loss of ammonia"}]}

---

{"reactant": "O=C1CC2=C(S1)S2", "reactions_kcal_mol": [{"product": "O=C1CC(=C=S)S1", "reaction_energy": -28.1, "barrier": 18.0, "error": 2.1}, {"product": "O=C1C=CC(=S)S1", "reaction_energy": -56.9, "barrier": 27.3, "error": 0.5}, {"product": "O=C/C=C1/SC1=S", "reaction_energy": -15.6, "barrier": 51.9, "error": 0.5}, {"product": "O=C1C=C=C(S)S1", "reaction_energy": 2.4, "barrier": 58.4, "error": 0.5}]}

---

{"reactant": "C=C(C=O)C(=N)C(C)CC", "reactions_kcal_mol": [{"product": "C=C=CO.CCC(C)=C=N", "reaction_energy": 57.9, "barrier": 86.5, "error": 0.7}, {"product": "C=CC=O.CCC(C)C#N", "reaction_energy": 6.1, "barrier": 97.0, "error": 0.7}]}